Ring closure (ring of 3), calculated reaction energy (gas phase, electronic energies; ±0.6 kcal/mol)

reaction energy in kcal/mol
FC1=CC2C=NC=C1C2 → FC1=C2C=N[C@H]3[C@@H](C2)[C@@H]13: -4
BCO → [BH2-]1C[OH+]1: 0
BC(O)(CO)P1CC1 → OCC1(P2CC2)[BH2-][OH+]1: -2
N#CCCBC1CO1 → N#CCC[BH-]1C2C[O+]12: 2